Computed reactions, easiest found (gas phase, electronic energies; reactants and products apart; closed-shell steps only)

Reactions of CC(Cl)CCN.N=C=NCF
→ CC(Cl)CC=N.N=CNCF: barrier 168 ± 3 kJ/mol, energy change -22 ± 3 kJ/mol
→ C[C@H](Cl)C[C@H](N)/C(N)=N\CF: barrier 362 ± 3 kJ/mol, energy change -108 ± 3 kJ/mol  (addition)

Reactions of C[C@H]1CC(=O)[C@](Cl)(Br)O1
→ CC(Br)CC(=O)C(=O)Cl: barrier 197 ± 3 kJ/mol, energy change -24 ± 3 kJ/mol
→ C=CCC(=O)C(O)(Cl)Br: barrier 263 ± 3 kJ/mol, energy change 46 ± 3 kJ/mol
→ C=COC(Cl)(Br)C(=C)O: barrier 325 ± 3 kJ/mol, energy change 141 ± 3 kJ/mol
→ C[C@H]1C=C(O)[C@](Cl)(Br)O1: barrier 327 ± 3 kJ/mol, energy change 31 ± 3 kJ/mol  ([1,3] hydrogen shift)
→ C/C=C/C(=O)C(O)(Cl)Br: barrier 343 ± 3 kJ/mol, energy change 50 ± 3 kJ/mol

Reactions of CNCC(C)CN(C)C
→ C=CCN(C)C.CNC: barrier 353 ± 9 kJ/mol, energy change 109 ± 3 kJ/mol  (loss of dimethylamine)
→ C=NC.CCCN(C)C: barrier 440 ± 3 kJ/mol, energy change 81 ± 3 kJ/mol
→ CCC(CN(C)C)NC: barrier 510 ± 3 kJ/mol, energy change -7 ± 3 kJ/mol

Reactions of C/C=N/C1=CC1.O=CC1C=C1S
→ C/C=N/C1([C@H]2C(=S)[C@@H]2C=O)CC1: barrier 50 ± 4 kJ/mol, energy change -261 ± 4 kJ/mol  (addition)
→ C/C=N/C1(OCC2C=C2S)C=C1: barrier 151 ± 4 kJ/mol, energy change -28 ± 4 kJ/mol  (addition)

Reactions of CO[C@H]1C(=O)NC(=O)[C@@H]1N(C)C
→ CO[C@H]1C(=O)N=C(O)[C@@H]1N(C)C: barrier 225 ± 4 kJ/mol, energy change 68 ± 4 kJ/mol  ([1,3] hydrogen shift)
→ CO[C@H]1C(O)=NC(=O)[C@@H]1N(C)C: barrier 230 ± 4 kJ/mol, energy change 68 ± 4 kJ/mol  ([1,3] hydrogen shift)
→ C=O.CN(C)C1C=C(O)NC1=O: barrier 296 ± 4 kJ/mol, energy change 137 ± 4 kJ/mol  (loss of formaldehyde)

Reactions of CN(CO)/N=C(\N)C(=O)F
→ C/N=N/C(N)C(=O)F.C=O: barrier 231 ± 3 kJ/mol, energy change 124 ± 3 kJ/mol  (loss of formaldehyde)
→ C/N=C/O.N=C(N)C(=O)F: barrier 282 ± 3 kJ/mol, energy change -50 ± 3 kJ/mol
→ CN(CO)N1C(=N)C1(O)F: barrier 283 ± 3 kJ/mol, energy change 217 ± 3 kJ/mol
→ C=NCO.N=C(N)C(=O)F: barrier 288 ± 3 kJ/mol, energy change 9 ± 3 kJ/mol